Easiest reactions found, calculated (gas phase, no zero-point energy; reactants and products apart; closed-shell steps only; machine-learned potential)

reaction, barrier, reaction energy (kcal/mol)
C1OOP2OC12.C=C(S)C(N)=O -> N/C(O)=C(\S)CC12COOP1O2 | 48 ± 1 | -11 ± 1
C=NC(BC)C(C)C -> C=[N+]=C[BH-](C)C(C)C | 35 ± 1 | +25 ± 1
C=NC(BC)C(C)C -> C=[BH-]C([NH+]=C)C(C)C | 44 ± 1 | +35 ± 1
C=NC(BC)C(C)C -> C=CC.CB/C=N/C | 53 ± 1 | +26 ± 1
C=NC(BC)C(C)C -> CC(C)C1[NH+]2C[B-]12C | 54 ± 1 | -3 ± 1
NN1CC1=O.OOC1(Br)CO1 -> CN(N)C(=O)OOC1(Br)CO1 | 37 ± 1 | -54 ± 1
CO[C@@H](F)[C@@]1(Cl)C[C@@H]1N -> C=C(C=N)C(F)OC.Cl | 34 ± 1 | +3 ± 1
C=C=C(C)C(=O)[C@@H]1C[C@@H](S)O1 -> C=C=C(C)C(=O)C(O)CC=S | 36 ± 1 | -11 ± 1
C=C=C(C)C(=O)[C@@H]1C[C@@H](S)O1 -> C=C=C(C)C(=O)C=O.C=CS | 57 ± 1 | +12 ± 1
C=C=C(C)C(=O)[C@@H]1C[C@@H](S)O1 -> C=C=C(C)C(=O)C=C.O=CS | 58 ± 1 | 0 ± 1
C1=C2CSC2CCC1 -> SCC1=CCCC=C1 | 58 ± 2 | -2 ± 1
C1=C2CSC2CCC1 -> C=C.C=CC1=CSC1 | 65 ± 1 | +43 ± 1
C1=C2CSC2CCC1 -> C1=CCCCC=1.C=S | 69 ± 1 | +70 ± 1
C1=C2CSC2CCC1 -> S=CC1=CCCCC1 | 71 ± 1 | -8 ± 1
C1=C2CSC2CCC1 -> CC1=CCCCC1=S | 77 ± 2 | -11 ± 1
C/C=C/[C@@H]1[C@@H](C)S[C@@H]1O -> C/C=C/[C@@H](C=O)[C@@H](C)S | 41 ± 1 | -4 ± 1
C/C=C/[C@@H]1[C@@H](C)S[C@@H]1O -> CC/C=C/C(C)SC=O | 41 ± 1 | -8 ± 1
C/C=C/[C@@H]1[C@@H](C)S[C@@H]1O -> C/C=C/C=C\O.CC=S | 53 ± 1 | +23 ± 1
C/C=C/[C@@H]1[C@@H](C)S[C@@H]1O -> C=CSC(O)/C=C/CC | 61 ± 1 | +8 ± 1
C/C=C/[C@@H]1[C@@H](C)S[C@@H]1O -> C/C=C/C=C/C.OC=S | 63 ± 2 | +11 ± 1
NCSC(=O)C(=O)CN -> C=N.NCC(=O)C(O)=S | 29 ± 1 | +26 ± 1
NCSC(=O)C(=O)CN -> NCC1(O)SCNC1=O | 32 ± 1 | -14 ± 1
NCSC(=O)C(=O)CN -> NCS.O=C1CNC1=O | 54 ± 1 | +23 ± 1
N/N=C/NO.O=C=C/C=N\O -> NN(/C=N\O)C(C=O)/C=N\O | 46 ± 1 | -16 ± 1
SC1(S)NS1 -> S=C(S)NS | 19 ± 1 | -25 ± 1
SC1(S)NS1 -> NS.S=C=S | 32 ± 1 | -23 ± 1
SC1(S)NS1 -> S.S=C1NS1 | 42 ± 1 | +13 ± 1
SC1(S)NS1 -> SN=C(S)S | 54 ± 1 | -17 ± 1
C=C(C=N)NCC -> C=C.CC(=N)C=N | 58 ± 1 | +21 ± 1
C=C(C=N)NCC -> CCNC1=CNC1 | 58 ± 1 | +27 ± 1
C=C(C=N)NCC -> CC/N=C(/C)C=N | 68 ± 1 | +3 ± 1
C=C(C=N)NCC -> C=C.C=C(N)C=N | 84 ± 1 | +24 ± 1
CC(C)NN1CC1C -> CC(C)=NNC(C)C | 55 ± 1 | -25 ± 1
CC(C)NN1CC1C -> C=CC.CC(C)N=N | 66 ± 2 | +4 ± 1
CC(C)NN1CC1C -> C=CC.CC1CN1N | 74 ± 1 | +22 ± 1
CC(C)NN1CC1C -> CC(C)=N.CC1CN1 | 85 ± 1 | -8 ± 1